Computed reactions, easiest found (electronic energies, gas phase; products apart; closed-shell steps only)

C[SiH2]/C(C)=C1\NC1N
1. C[SiH2][C@@]1(C)C(=N)[C@H]1N; barrier 28.3 ± 2.1 kcal/mol, ΔE = -2.3 ± 0.6 kcal/mol
2. C[SiH2]C(C)C(=N)C=N; barrier 29.7 ± 0.6 kcal/mol, ΔE = -27.5 ± 0.6 kcal/mol
3. C/[SiH]=C(C)\C(N)=C/N; barrier 39.9 ± 0.6 kcal/mol, ΔE = -1.6 ± 0.6 kcal/mol
4. C[SiH2]/C(C)=C1\[N-]C1[NH3+]; barrier 49.0 ± 0.6 kcal/mol, ΔE = +35.8 ± 0.6 kcal/mol
5. C[SiH2]C(C)=C=NCN; barrier 56.0 ± 0.6 kcal/mol, ΔE = -15.2 ± 0.6 kcal/mol
6. C[SiH2]/C(C)=C(\N)C=N; barrier 57.4 ± 0.6 kcal/mol, ΔE = -23.9 ± 0.6 kcal/mol
7. C.CC(=[SiH2])C1=NC1N; barrier 64.7 ± 0.6 kcal/mol, ΔE = +38.5 ± 0.6 kcal/mol
8. C[SiH2][C@@]1(C)[C@H]2[C@H](N)N21; barrier 68.1 ± 0.6 kcal/mol, ΔE = +17.1 ± 0.6 kcal/mol

CCN/C(C)=C(\C)C(C)O
1. C/C=C(/C)NCC.CC=O; barrier 59.8 ± 0.7 kcal/mol, ΔE = +13.3 ± 0.7 kcal/mol
2. C=C([NH2+]CC)[C-](C)C(C)O; barrier 70.8 ± 0.7 kcal/mol, ΔE = +52.7 ± 0.7 kcal/mol
3. CCN[C@@H](C)[C@@]1(C)O[C@H]1C; barrier 78.2 ± 0.7 kcal/mol, ΔE = +10.6 ± 0.7 kcal/mol
4. C.CCN/C(C)=C(\C)C=O; barrier 84.7 ± 0.7 kcal/mol, ΔE = +3.7 ± 0.7 kcal/mol
5. C.CCN=C=C(C)C(C)O; barrier 99.8 ± 2.1 kcal/mol, ΔE = +22.6 ± 0.7 kcal/mol

O[C@@]12CC[SiH2]C[C@@H]1N2
1. NC1C[SiH2]CCC1=O; barrier 41.1 ± 0.6 kcal/mol, ΔE = -20.3 ± 0.6 kcal/mol
2. C1CC2=NC2C[SiH2]1.O; barrier 62.7 ± 0.6 kcal/mol, ΔE = +23.8 ± 0.6 kcal/mol
3. NC1(O)C=C[SiH2]CC1; barrier 74.4 ± 0.6 kcal/mol, ΔE = -13.3 ± 0.6 kcal/mol
4. CC[SiH2]CC1NC1=O; barrier 89.0 ± 0.6 kcal/mol, ΔE = +13.1 ± 0.6 kcal/mol

CC1=C(Cl)CN=N1
1. Cc1n[nH]cc1Cl; barrier 29.2 ± 0.5 kcal/mol, ΔE = -24.9 ± 0.5 kcal/mol
2. CC1=NN=CC1Cl; barrier 31.5 ± 0.5 kcal/mol, ΔE = -1.4 ± 0.5 kcal/mol
3. CC1=C(Cl)C1.N#N; barrier 60.4 ± 2.1 kcal/mol, ΔE = +1.4 ± 0.5 kcal/mol